Computed reactions, easiest found (electronic energies, gas phase; reactants and products apart)

Start: C=[N+](C)[O-].CS(=O)CCCl
→ C=CS(C)=O.CN(O)CCl: barrier 30.1 ± 0.7 kcal/mol   reaction energy 1.8 ± 0.7 kcal/mol
→ C=NC.CS(=O)(=O)CCCl: barrier 44.0 ± 0.8 kcal/mol   reaction energy -44.7 ± 0.7 kcal/mol  (substitution at oxygen)
→ CN(CCl)OCCS(C)=O: barrier 52.3 ± 0.7 kcal/mol   reaction energy -13.6 ± 0.7 kcal/mol

* * *

Start: C=[N+](C)[O-].CCCCl
→ CCC(Cl)CN(C)O: barrier 44.4 ± 0.6 kcal/mol   reaction energy -21.9 ± 0.6 kcal/mol  (addition)
→ CN(O)CCCCCl: barrier 47.3 ± 0.6 kcal/mol   reaction energy -19.5 ± 0.6 kcal/mol  (addition)
→ CC(CCl)CN(C)O: barrier 48.0 ± 0.6 kcal/mol   reaction energy -20.7 ± 0.6 kcal/mol  (addition)
→ CCC(Cl)N(C)CO: barrier 66.8 ± 0.6 kcal/mol   reaction energy -54.7 ± 0.6 kcal/mol

* * *

Start: CC(Cl)c1ccncc1.O=[O+][O-]
→ C[C@H](Cl)[C@@]12C=CN=C[C@@H]1OOO2: barrier 15.3 ± 0.9 kcal/mol   reaction energy -23.2 ± 0.9 kcal/mol  (cycloaddition)
→ OOOCC(Cl)c1ccncc1: barrier 28.3 ± 2.2 kcal/mol   reaction energy -41.8 ± 0.8 kcal/mol  (addition)
→ CC(Cl)c1ccncc1OOO: barrier 33.9 ± 2.2 kcal/mol   reaction energy -43.9 ± 0.8 kcal/mol  (addition)

* * *

Start: CC(Cl)CN.O=[O+][O-]
→ C[C@H](Cl)[C@@H](N)OOO: barrier 19.2 ± 2.1 kcal/mol   reaction energy -51.6 ± 0.6 kcal/mol  (addition)